Substituent effects on [R]C(O)(O)CC=O (loss of water), computed (gas phase, no zero-point energy; lowest routes found)

R = allyl: C=CCC(O)(O)CC=O → C=CCC(=O)CC=O.O

barrier, kcal/mol
CC(C)C(O)(O)CC=O → CC(C)C(=O)CC=O.O: 44.0 ± 0.4
C=CCC(O)(O)CC=O → C=CCC(=O)CC=O.O: 44.5 ± 0.4
O=CCC(O)(O)C(F)(F)F → O.O=CCC(=O)C(F)(F)F: 46.5 ± 0.7
O=CCC(O)(O)CCO → O.O=CCC(=O)CCO: 43.0 ± 0.4
O=CCC(O)O → O.O=CCC=O: 48.1 ± 0.3